Partners for OCC1=CC1: lowest computed barriers found (electronic energies, gas phase; relative to separate molecules)

- methanethiol → CSC1(CO)CC1 (barrier 147 ± 9 kJ/mol, reaction energy -216 ± 2 kJ/mol)
- hydrogen chloride → OCC1(Cl)CC1 (barrier 139 ± 2 kJ/mol, reaction energy -185 ± 2 kJ/mol)
- hydroxylamine → NOC1(CO)CC1 (barrier 165 ± 2 kJ/mol, reaction energy -187 ± 2 kJ/mol)
- vinyl alcohol → O=CCC1(CO)CC1 (barrier 74 ± 1 kJ/mol, reaction energy -250 ± 1 kJ/mol)
- 1,3-butadiene → OC[C@]12CC=CC[C@H]1C2 (barrier 52 ± 2 kJ/mol, reaction energy -296 ± 2 kJ/mol)
- silane → OC[C@H]1C[C@@H]1[SiH3] (barrier 167 ± 2 kJ/mol, reaction energy -239 ± 2 kJ/mol)